Isomers by computed energy, kJ/mol (gas phase, electronic energies; best shapes found; from a machine-learned potential, ±2 kJ/mol)

isomer,energy
C[C@@H]1CCS[C@H](N)O1,0
CC(CCS)OC=N,35
CC(O)CCSC=N,38
C/C=C/CSC(N)O,57
C=CCCSC(N)O,69